Easiest reactions found, calculated (gas phase, no zero-point energy; products apart; from a machine-learned potential, ±0.8 kcal/mol)

Reactions of C=C(C)[C@H]1O/C(=N\C)[C@H]1CC
→ C=C(C)/C=C\CC.CN=C=O: Ea = 48.5 kcal/mol   energy change -1.0 kcal/mol  (retro-[2+2] cycloaddition)